Computed barriers for different R in [R]C(O)C(=O)CCOC ([1,3] hydrogen shift) (gas phase, no zero-point energy; closed-shell steps only; lowest routes found; ±1.8 kJ/mol)

R = formyl: COCCC(=O)C(O)C=O → COCC/C(O)=C(\O)C=O

| R | barrier relative to R = H (kJ/mol) | reaction energy (kJ/mol) |
|---|---|---|
| formyl | -49 | -10 |
| dimethylphosphino | -1 | 41 |
| H | 0 | 51 |
| propynyl | 3 | 27 |
| aminomethyl | 14 | 24 |
(R = H: 297 kJ/mol)